Computed reactions, easiest found (gas phase, no zero-point energy; reactants and products apart; closed-shell steps only)

Reactions of C=CC(=C)C.C=NCS(C)(=O)=O

| product | barrier (eV) | reaction energy (eV) |
|---|---|---|
| C=CC(C)(C)OS(=C)(=O)CN=C | 2.62 ± 0.04 | 1.56 ± 0.04 |
| C=NCS(=C)(=O)OC(C)C(=C)C | 2.87 ± 0.04 | 1.45 ± 0.04 |
| C=C=C(C)CS(C)(=O)(O)CN=C | 3.99 ± 0.04 | 2.97 ± 0.04 |

Reactions of C1=CC(C2CC2)C=CO1

| product | barrier (eV) | reaction energy (eV) |
|---|---|---|
| C=CCC1C=COC=C1 | 3.09 ± 0.09 | -0.23 ± 0.02 |
| C#C.O=C/C=C\C1CC1 | 3.31 ± 0.02 | 1.95 ± 0.02 |
| C=C/C(=C\C=O)C1CC1 | 4.53 ± 0.02 | 0.13 ± 0.02 |

Reactions of COP(=O)(OC)OCCCCC(F)(F)F

| product | barrier (eV) | reaction energy (eV) |
|---|---|---|
| C=CCCC(F)(F)F.COP(=O)(O)OC | 2.01 ± 0.05 | 0.58 ± 0.05 |

Reactions of C/N=C\F.Oc1ccccc1

| product | barrier (eV) | reaction energy (eV) |
|---|---|---|
| CN[C@H](F)[C@H]1C=CC=CC1=O | 1.05 ± 0.03 | 0.02 ± 0.03 |
| CN1[C@@H]2C=C[C@@](O)(C=C2)[C@H]1F | 2.12 ± 0.03 | 0.76 ± 0.03 |
| C=N[C@H](F)[C@]1(O)C=CC=CC1 | 2.32 ± 0.03 | 0.66 ± 0.03 |
| C=N[C@H](F)[C@H]1C=CC(O)=CC1 | 2.32 ± 0.03 | 0.56 ± 0.03 |
| CN(CF)C1C=CC=CC1=O | 2.40 ± 0.03 | 0.55 ± 0.03 |
| OC1=CCC=CC1C/N=C\F | 3.07 ± 0.09 | 0.40 ± 0.03 |

Reactions of CO/C=N\Cc1ccccc1

| product | barrier (eV) | reaction energy (eV) |
|---|---|---|
| C.O=C/N=C/c1ccccc1 | 2.93 ± 0.04 | -0.16 ± 0.03 |

Reactions of C=CC/C=N/CCC#N

| product | barrier (eV) | reaction energy (eV) |
|---|---|---|
| C=C=NC(CC=C)N=C | 2.22 ± 0.03 | 1.42 ± 0.03 |
| C=C/C=C/NCCC#N | 2.80 ± 0.03 | -0.05 ± 0.03 |
| C#N.C=CC/C=N/C=C | 3.96 ± 0.09 | 1.24 ± 0.03 |
| C=CC/C=N/CC=C=N | 4.15 ± 0.03 | 1.23 ± 0.03 |
| C=CC/C=N/C=C.[C-]#[NH+] | 4.17 ± 0.09 | 1.90 ± 0.03 |